Easiest reactions found, calculated (gas phase, electronic energies; relative to separate molecules; products apart, ions in contact; closed-shell steps only; machine-learned potential)

reaction, barrier, reaction energy (kJ/mol)
C=C1PC1(C)C.CNSB(C)O -> CB(O)SN(C)C1(C)PC1(C)C | 220 ± 4 | -96 ± 4
C=C1PC1(C)C.CNSB(C)O -> CNSB(C)OCC1PC1(C)C | 247 ± 4 | -60 ± 4
N#CCC=N.c1c[nH]cn1 -> N=CCC1=N[C@@H]2N=C[C@H]1N2 | 169 ± 3 | +91 ± 3
N#CCC=N.c1c[nH]cn1 -> N=CC=C=NC1CN=CN1 | 191 ± 3 | +87 ± 3
N#CCC=N.c1c[nH]cn1 -> N=CCC(=N)C1C=NC=N1 | 192 ± 3 | +33 ± 3
N#CCC=N.c1c[nH]cn1 -> N=CCC(=N)n1ccnc1 | 204 ± 3 | -36 ± 3
N#CCC=N.c1c[nH]cn1 -> N#CCC(=N)C1N=CCN1 | 254 ± 3 | +1 ± 3
N#CCC=N.c1c[nH]cn1 -> N=CC/C=N/C1C=NC=N1 | 286 ± 3 | +70 ± 3
CC[C@@H](F)[C@@](C)(Cl)OC -> C=C(OC)C(F)CC.Cl | 161 ± 3 | +78 ± 3
CC[C@@H](F)[C@@](C)(Cl)OC -> CC/C(F)=C(\C)OC.Cl | 177 ± 3 | +98 ± 3
CC[C@@H](F)[C@@](C)(Cl)OC -> C/C=C\C(C)(Cl)OC.F | 286 ± 3 | +65 ± 3
CC[C@@H](F)[C@@](C)(Cl)OC -> CC[C@](C)(OC)[C@@H](F)Cl | 314 ± 3 | +27 ± 3
CC[C@@H](F)[C@@](C)(Cl)OC -> C=C(Cl)C(F)CC.CO | 316 ± 3 | +94 ± 3
CC[C@@H](F)[C@@](C)(Cl)OC -> CC/C(F)=C(/C)Cl.CO | 340 ± 3 | +87 ± 3
C=N.COO -> COOCN | 131 ± 1 | -97 ± 1
CC(=O)O.N=Cc1ccco1 -> CC(=O)O[C@@H]1C=C[C@@H](C=N)O1 | 163 ± 4 | +21 ± 3
CC(=O)O.N=Cc1ccco1 -> CC(=O)O[C@@H]1C=CO[C@H]1C=N | 189 ± 3 | +26 ± 3
C=[N+](C)[O-].N=CC1CO1 -> [CH]N(C)OCC(O)C=N | 135 ± 3 | -13 ± 3
C=[N+](C)[O-].N=CC1CO1 -> CN(O)C[C@@H]1O[C@@H]1C=N | 174 ± 3 | -95 ± 3
C=[N+](C)[O-].N=CC1CO1 -> C=[N+](C)O.N=C/C=C/[O-] | 252 ± 10 | +107 ± 9
C#[N+][O-].C=N -> C1=NOCN1 | 43 ± 1 | -176 ± 2
C=CC(=C)OC.N=CS -> C=CC(C)(NC=S)OC | 88 ± 3 | -102 ± 3
C=CC(=C)OC.N=CS -> CO/C(C)=C/CSC=N | 105 ± 3 | -89 ± 3
C=CC(=C)OC.N=CS -> C=C(OC)C(C)NC=S | 111 ± 3 | -123 ± 3
C=CC(=C)OC.N=CS -> COC1=CCC(S)NC1 | 142 ± 3 | -121 ± 3
C=CC(=C)OC.N=CS -> C=C(OC)C(C)SC=N | 183 ± 9 | -88 ± 3
C=CC(=C)OC.N=CS -> C=C(OC)C(C)/N=C/S | 220 ± 3 | -81 ± 3
CP(C)C.N=CN -> C.CP(C)NC=N | 355 ± 2 | -32 ± 2
COC1(F)CCN(C)C=C1Cl -> COC1=CCN(C)C=C1Cl.F | 185 ± 3 | +76 ± 3
COC1(F)CCN(C)C=C1Cl -> C=O.CN1CCC(F)=C(Cl)C1 | 239 ± 3 | +97 ± 3
COC1(F)CCN(C)C=C1Cl -> CO.C[N+]1=CCC(F)=C(Cl)[CH-]1 | 291 ± 3 | +204 ± 3
COC1(F)CCN(C)C=C1Cl -> COC1(F)[CH-]C[NH+](C)C=C1Cl | 326 ± 3 | +315 ± 3
COC1(F)CCN(C)C=C1Cl -> CO[C@@]1(F)[C@@H]2[C@H](Cl)N(C)C[C@@H]21 | 357 ± 3 | +80 ± 3
COC1(F)CCN(C)C=C1Cl -> C=C[C@@](F)(OC)[C@H](Cl)/C=N/C | 372 ± 3 | +75 ± 3
C=COCC1=C(CC)CC=C1 -> C=COCC1=CCC=C1CC | 149 ± 2 | -3 ± 2
C=COCC1=C(CC)CC=C1 -> C=COC[C@@]12C=CC[C@@H]1[C@H]2C | 302 ± 9 | +42 ± 2
C=COCC1=C(CC)CC=C1 -> C=COCC1=CCC/C1=C/C | 311 ± 2 | +9 ± 2
C=C(S)B(C)O -> CB(O)CC=S | 221 ± 9 | -1 ± 2
C=C(S)B(C)O -> CB1OC1(C)S | 226 ± 2 | +106 ± 2
C=C(S)B(C)O -> C=CSB(C)O | 237 ± 9 | -49 ± 2
C=C(S)B(C)O -> CB(O)C(C)=S | 241 ± 2 | -9 ± 2
C=C(S)B(C)O -> C=C=S.CBO | 283 ± 2 | +153 ± 2
C=C(S)B(C)O -> C=[B-](O)C(C)=[SH+] | 284 ± 2 | +173 ± 9
C=C(S)B(C)O -> C#CB(C)O.S | 317 ± 2 | +123 ± 2
C=C(S)B(C)O -> C=CS.CB=O | 390 ± 2 | +59 ± 2